Loss of formaldehyde: 10 computed examples (gas phase, electronic energies; closed-shell steps only; machine-learned potential)

barrier in kcal/mol
COC(C)C(=S)CCCO → C/C=C(\S)CCCO.C=O: 47.2 ± 0.7
C/C(CCO)=C(/C)NN → C=C(C)C(C)NN.C=O: 50.0 ± 0.6
COC1(C#N)NC=CN=C1C → C=O.CC1=NC=CNC1=C=N: 52.4 ± 0.8
C=C(F)C(CC)NOC → C=C(F)C(N)CC.C=O: 60.9 ± 2.1
COC(O)(C#N)C=O → C=O.N=C=C(O)C=O: 65.8 ± 0.6
CCN(C#CN)COC → C=O.CCN(C)C#CN: 69.8 ± 0.7
CCP(N)OCOC → C=O.CCP(N)OC: 81.0 ± 0.6
CNC(C=N)(CO)C(C)C → C=O.CNC(C=N)C(C)C: 82.2 ± 0.7
CC[C@@H](C)[C@](C)(C[SiH3])OC → C=O.CC[C@@H](C)[C@H](C)C[SiH3]: 87.0 ± 2.1
COC(C)C(=S)CCCO → C=O.CCC(=S)C(C)OC: 94.7 ± 0.7